Calculated barriers (gas phase, electronic energies; ±3 kJ/mol)

CC[C:1]1=C=C(Br)[O:2][CH2:3][CH2:4]1>>CC[C:1]#CC(Br)=[O:2].[CH2:3]=[CH2:4]
broken C1–C4, O2–C3
barrier 130 kJ/mol

CCC1=C=[C:1](Br)[O:2][CH2:3][CH2:4]1>>CCC(C#[C:1]Br)=[CH2:4].[O:2]=[CH2:3]
broken C1–O2, C3–C4
barrier 180 kJ/mol

CC[C:1]1=C=[C:2](Br)[O:3][CH2:4]C1>>CC[CH:1](C#[C:2]Br)C[CH:4]=[O:3]
broken C2–O3, C4–H5; formed C1–H5
barrier 216 kJ/mol